Addition, calculated barrier (electronic energies, gas phase; relative to separate molecules; closed-shell steps only; ±3 kJ/mol)

(barrier; kJ/mol)
CC(O)C=O.COC(Cl)N=O → CO/C(Cl)=N\O[C@H](O)[C@@H](C)O: 125
COCC#CN.N=C1SC1F → COCC(=C=N)[C@]1(N)S[C@@H]1F: 99
C#CC(N)CS.C=CC1(P)CO1 → C#C[C@H](CS)NCC[C@]1(P)CO1: 232
C=C(C)P(C)Br.C=C1COOC1 → C=C(CC1(C)COOC1)P(C)Br: 140
C=C=CC#CS.C=CNC(O)O → C=C=CC(=C=S)CCNC(O)O: 103
NC1CN1N.O=CCP → N[C@H]1CN1N[C@@H](O)CP: 117